Loss of hydrogen chloride, calculated barrier and reaction energy (gas phase, electronic energies; products apart; closed-shell steps only; machine-learned potential)

barrier, reaction energy in kcal/mol
COC1(Cl)NCC1(C)C>>COC1=NCC1(C)C.Cl  10.4 ± 0.6  10.6 ± 0.6
NC1(Cl)CCC=CCN1>>Cl.NC1=CCC=CCN1  18.5 ± 0.6  20.2 ± 0.6
C[C@H]1CC[C@@](O)(Cl)OC1>>CC1CCC(=O)OC1.Cl  19.5 ± 0.6  4.2 ± 0.6
C=C=NC(O)(Cl)C#CC>>C=C=NC(=O)C#CC.Cl  25.0 ± 0.6  0.1 ± 0.6
COC1=NC(C)(Cl)CC1>>COC1=CCC(C)=N1.Cl  32.1 ± 0.7  24.9 ± 0.6
NC(Cl)=C1CCC1>>Cl.N=C=C1CCC1  40.4 ± 0.5  25.0 ± 0.5
COC(Cl)CC(C)=C=CF>>CO/C=C/C(C)=C=CF.Cl  40.4 ± 0.7  18.1 ± 0.7
CCSCOC(C)(Cl)Cl>>C=C(Cl)OCSCC.Cl  42.2 ± 0.7  22.0 ± 0.6
CC(CN)C(C)(C)Cl>>C=C(C)C(C)CN.Cl  48.4 ± 0.6  19.7 ± 0.6
C=C(C)C(C)(Cl)C=N>>C=C(C)C(=C)C=N.Cl  53.3 ± 0.6  15.6 ± 0.6
CC(Cl)CNCS>>C=CCNCS.Cl  55.3 ± 0.5  21.3 ± 0.5
N=CC(Cl)C1=CCS1>>Cl.N=C=CC1=CCS1  66.9 ± 2.1  18.6 ± 0.6
C[C@H](N)[C@@](Cl)(Br)[Si@H](C)F>>CC(N)/C(Br)=[Si](\C)F.Cl  69.2 ± 2.1  42.5 ± 0.6
ClCC1OCCO1>>CC1OC=CO1.Cl  86.6 ± 0.5  14.4 ± 0.5